Computed reactions, easiest found (gas phase, electronic energies; relative to separate molecules)

Start: FC(F)(F)c1ccco1.Oc1ccccc1

| product | barrier (kcal/mol) | reaction energy (kcal/mol) | kind |
|---|---|---|---|
| O=C1C=CC=C[C@@H]1[C@H]1C=C(C(F)(F)F)OC1 | 42.7 ± 1.1 | 12.5 ± 1.1 | addition |
| Oc1ccccc1[C@@H]1C=C[C@@H](C(F)(F)F)O1 | 50.2 ± 1.1 | -10.2 ± 1.1 | addition |

Start: C=P.CC(=O)Nc1ccco1

| product | barrier (kcal/mol) | reaction energy (kcal/mol) | kind |
|---|---|---|---|
| CPC1C=CO/C1=N\C(C)=O | 17.9 ± 0.8 | -17.9 ± 0.8 | addition |
| CPO/C(C)=N\c1ccco1 | 32.2 ± 0.8 | -19.3 ± 0.8 | addition |

Start: C=P.Fc1ccc(-c2ccco2)cc1

| product | barrier (kcal/mol) | reaction energy (kcal/mol) | kind |
|---|---|---|---|
| Fc1ccc([C@@]23C=C[C@@H](CP2)O3)cc1 | 9.8 ± 1.0 | -17.8 ± 1.0 | [4+2] cycloaddition |
| FC1=C[C@@H]2PC[C@@H]3C=COC3=C2C=C1 | 22.9 ± 1.0 | -2.4 ± 1.0 | [4+2] cycloaddition |
| C=PC1(c2ccc(F)cc2)CC=CO1 | 37.8 ± 1.0 | -3.7 ± 1.0 | addition |

Start: C=P.COc1ccco1

| product | barrier (kcal/mol) | reaction energy (kcal/mol) | kind |
|---|---|---|---|
| CO[C@@]12C=C[C@@H](CP1)O2 | 9.0 ± 0.6 | -21.8 ± 0.6 | [4+2] cycloaddition |
| CO[C@@]12C=C[C@@H](O1)PC2 | 9.2 ± 0.6 | -23.7 ± 0.6 | [4+2] cycloaddition |
| C=PC1(OC)C=CCO1 | 34.1 ± 0.6 | -7.8 ± 0.6 | addition |
| C=PC1(OC)CC=CO1 | 36.8 ± 0.6 | -10.6 ± 0.6 | addition |
| C=PC1C=C(OC)OC1 | 41.9 ± 2.1 | -12.1 ± 0.6 | addition |
| CCPC1C=COC1=O | 53.0 ± 2.1 | -49.6 ± 0.6 |  |

Start: C=Cc1ccco1.C=P

| product | barrier (kcal/mol) | reaction energy (kcal/mol) | kind |
|---|---|---|---|
| C1=CC2CPCC=C2O1 | 8.7 ± 0.6 | -29.4 ± 0.6 | [4+2] cycloaddition |
| C=C[C@@]12C=C[C@@H](CP1)O2 | 10.5 ± 0.6 | -16.5 ± 0.6 | [4+2] cycloaddition |
| C=PCCc1ccco1 | 26.0 ± 0.7 | -24.8 ± 0.6 | addition |
| C=CC1(P=C)C=CCO1 | 37.1 ± 0.6 | -0.2 ± 0.6 | addition |

Start: C=P.Nc1ccc(-c2ccco2)cc1

| product | barrier (kcal/mol) | reaction energy (kcal/mol) | kind |
|---|---|---|---|
| Nc1ccc([C@@]23C=C[C@@H](O2)PC3)cc1 | 10.0 ± 1.0 | -16.7 ± 1.0 | [4+2] cycloaddition |
| NC1=C[C@@H]2CP[C@@H]3C=COC3=C2C=C1 | 22.4 ± 1.0 | -2.5 ± 1.0 | [4+2] cycloaddition |
| C=P[C@@H]1C=C[C@@H](c2ccc(N)cc2)O1 | 36.9 ± 1.0 | -1.3 ± 1.0 | addition |
| C=PC1CC(N)=CC=C1c1ccco1 | 43.4 ± 1.0 | 1.6 ± 1.0 | addition |

Start: C=P.c1ccc(-c2ccco2)cc1

| product | barrier (kcal/mol) | reaction energy (kcal/mol) | kind |
|---|---|---|---|
| C1=CC2=C3OC=C[C@@H]3CP[C@@H]2C=C1 | 21.8 ± 0.9 | -1.8 ± 0.9 | [4+2] cycloaddition |
| C=P[C@@H]1C=C[C@@H](c2ccccc2)O1 | 36.6 ± 0.9 | -1.2 ± 0.9 | addition |

Start: C=P.Fc1ccco1

| product | barrier (kcal/mol) | reaction energy (kcal/mol) | kind |
|---|---|---|---|
| F[C@@]12C=C[C@@H](CP1)O2 | 8.5 ± 0.6 | -24.2 ± 0.6 | [4+2] cycloaddition |
| F[C@@]12C=C[C@@H](O1)PC2 | 8.7 ± 0.6 | -27.2 ± 0.6 | [4+2] cycloaddition |
| C=PC1(F)C=CCO1 | 34.5 ± 0.6 | -13.9 ± 0.6 | addition |